Isomers, calculated energies in kJ/mol (electronic energies, gas phase; best shapes found; from a machine-learned potential, ±3 kJ/mol)

C/N=C1/C(C)=C[C@@H]2CC[C@]12S < C=C[C@@]12CC=C(C)[C@]1(NC)S2 < C/N=C1\C(C)=C[C@@H]2CC[C@]12S < C=CC1(S)C=CC(C)=C1NC < C=C1[C@@H]2C=C(C)[C@@H](NC)[C@]12S
0, 6, 12, 26, 116

C/[O+]=C1/CC(C)CC(C)(C)O1 < C/C=C/C(OC(C)(C)C)=[O+]/C < C/C=C/C(OCC(C)C)=[O+]/C
0, 84, 102

COC(=O)C(Cl)C=O < O=COC/C(O)=C\Cl < O=C(O)CO/C=C\Cl < O=CC(Cl)C(=O)CO < O=C/C(Cl)=C(/O)CO < O=C[C@@H](Cl)[C@@]1(O)CO1
0, 17, 27, 37, 42, 105

CNC1=C(O)CCC1=O < CCC(=O)C(=C=O)NC < CNC(C(=O)O)=C1CC1 < CNC1C(=O)OC12CC2 < CNC(=C=O)C1(O)CC1 < C[NH+]=C=C([O-])C1(O)CC1 < CNC1=C(O)OC12CC2
0, 90, 107, 137, 210, 263, 283